Calculated relative energies of isomers, kcal/mol (gas phase, no zero-point energy; best shapes found; from a machine-learned potential)

isomer,energy
C=C/N=C\C#CC,0.0
C=C/N=C/C#CC,0.2 ± 0.5
[C-]#[N+]C(C)C#CC,2.2 ± 0.5
CC#CC1CC=N1,9.1 ± 0.5
C=C=C1C2CCN12,36.8 ± 0.5

---

isomer,energy
C=C(/C=C/CCl)SC,0.0
C=C/C=C(\CCl)SC,0.6 ± 0.6
C=[S+][C-](C)/C=C/CCl,26.7 ± 0.6
C=C(/[C-]=C/CCl)[SH+]C,83.0 ± 0.6

---

isomer,energy
C=C(N=C=O)/C(=C/CN)SC,0.0
C=C=C(SC)C1CNC(=N)O1,16.7 ± 0.8
C=C=C(SC)C(CN)OC#N,39.6 ± 0.8

---

isomer,energy
CC/C=C/C(C)(Br)CO,0.0
CC/C=C\C(C)(Br)CO,3.0 ± 0.6
CCC[C@@H]1OC[C@@]1(C)Br,9.5 ± 0.6

---

isomer,energy
CC(C)C(=O)CS,0.0
CC(C)(O)C1CS1,5.2 ± 0.5
CC(C)(O)/C=C/S,11.9 ± 0.5
C=C(C)C(O)CS,12.7 ± 0.5
CC1(C)OC1CS,20.7 ± 0.5

---

isomer,energy
O=C1CC(O)CC=CO1,0.0
C=CCOC(=O)/C=C\O,1.7 ± 0.4
C=CCOC(=O)CC=O,6.2 ± 0.4
C=CCOC(=O)/C=C/O,8.9 ± 0.4

---

isomer,energy
N=N[C@@H](CN)[C@@H](Cl)C#CO,0.0
N=C[C@H](NN)[C@@H](Cl)C#CO,2.2 ± 0.7
N[C@@H]1[C@@H]([C@@H](Cl)C#CO)N1N,10.6 ± 0.7

---

isomer,energy
C=C/C=C\C(=O)OC,0.0
COC(=O)C1C=CC1,12.7 ± 0.3
COC1=CC=CCO1,16.5 ± 0.3
C=C1CC1C(=O)OC,19.6 ± 0.3
COC/C=C\C=C=O,27.9 ± 0.3
C=CC=C=C(O)OC,43.3 ± 0.3
C=CC1C=C(OC)O1,44.7 ± 0.3
CO/C(O)=C/C1C=C1,61.1 ± 0.3

---

isomer,energy
C=CC(=C)[SiH3],0.0
[SiH3]C1=CCC1,9.3 ± 0.4
C=C=CC[SiH3],13.5 ± 0.4
C/C=C1/C[SiH2]1,16.1 ± 0.3
C=CC(C)=[SiH2],16.4 ± 0.3
C=C1[SiH2]C1C,19.4 ± 0.3

---

isomer,energy
CC/N=C\C=N\N,0.0
C/C=N/C=C\NN,2.4 ± 0.5
C=N/C=C\N(C)N,13.5 ± 0.5